Computed reactions, easiest found (gas phase, electronic energies; products apart; closed-shell steps only)

reactant: C/C=C1\OPOC1=C=S
product: CC1C(=S)C2=C1OPO2
reaction energy: +11 ± 1 kcal/mol
barrier: 34 ± 1 kcal/mol

reactant: C/C=C1\OPOC1=C=S
product: C/C=c1\op[o+]\c1=C\[S-]
reaction energy: -3 ± 2 kcal/mol
barrier: 52 ± 1 kcal/mol

reactant: C/C=C1\OPOC1=C=S
product: CCC1=C(C#[S+])O[P-]O1
reaction energy: +15 ± 2 kcal/mol
barrier: 60 ± 1 kcal/mol

reactant: C/C=C1\OPOC1=C=S
product: C=CC1=C([C]S)OPO1
reaction energy: +24 ± 1 kcal/mol
barrier: 62 ± 1 kcal/mol

reactant: C/C=C1\OPOC1=C=S
product: CC1=CC(=C=S)OPO1
reaction energy: -9 ± 1 kcal/mol
barrier: 95 ± 1 kcal/mol


reactant: CC[C@]1(CCl)O[C@@]1(C)CC
product: CC/C(=C\Cl)C(C)(O)CC
reaction energy: -8 ± 1 kcal/mol
barrier: 61 ± 1 kcal/mol

reactant: CC[C@]1(CCl)O[C@@]1(C)CC
product: C/C=C(\CCl)C(C)(O)CC
reaction energy: -8 ± 1 kcal/mol
barrier: 67 ± 1 kcal/mol


reactant: FC1=NCSCC1
product: C=NC(=C)F.C=S
reaction energy: +53 ± 1 kcal/mol
barrier: 60 ± 1 kcal/mol

reactant: FC1=NCSCC1
product: C=N/C(F)=C\CS
reaction energy: +25 ± 1 kcal/mol
barrier: 68 ± 1 kcal/mol

reactant: FC1=NCSCC1
product: C=[N+]=C(F)CC[S-]
reaction energy: +61 ± 2 kcal/mol
barrier: 70 ± 2 kcal/mol

reactant: FC1=NCSCC1
product: C=NC(F)CC=S
reaction energy: +26 ± 1 kcal/mol
barrier: 80 ± 1 kcal/mol

reactant: FC1=NCSCC1
product: CC/C(F)=N\C=S
reaction energy: +12 ± 1 kcal/mol
barrier: 80 ± 2 kcal/mol

reactant: FC1=NCSCC1
product: C1=CCSCN=1.F
reaction energy: +54 ± 1 kcal/mol
barrier: 85 ± 1 kcal/mol


reactant: C=C(C)[C@H]1O[C@H]1S
product: C=C(C)C(O)C=S
reaction energy: -13 ± 1 kcal/mol
barrier: 39 ± 1 kcal/mol